Easiest reactions found, calculated (gas phase, electronic energies; reactants and products apart; closed-shell steps only; machine-learned potential)

reaction, reaction energy, barrier (kcal/mol)
CC(C)/C=N/N1C=NC1 >> C=N/C=N/N=C/C(C)C  -15 ± 1  23 ± 1
CC(C)/C=N/N1C=NC1 >> C=N/C=N\N=C\C(C)C  -13 ± 1  45 ± 1
CC(C)/C=N/N1C=NC1 >> C#N.C=N/N=C/C(C)C  -8 ± 1  47 ± 2
CC(C)/C=N/N1C=NC1 >> C1=NCN1.CC(C)C#N  -17 ± 1  63 ± 1
ClC1=CCN=N1.N[C@@]1(F)N[C@@H]1P >> NC1(F)NC1P[NH+]1CC=C(Cl)[N-]1  8 ± 1  26 ± 2
ClC1=CCN=N1.N[C@@]1(F)N[C@@H]1P >> N[C@@]1(F)N[C@@H]1P[C@]1(Cl)CCN=N1  -27 ± 1  30 ± 2
ClC1=CCN=N1.N[C@@]1(F)N[C@@H]1P >> F[C@]1(N[C@@H]2CNN=C2Cl)N[C@@H]1P  -17 ± 1  43 ± 1
ClC1=CCN=N1.N[C@@]1(F)N[C@@H]1P >> F[C@]1(N[C@@H]2CN=N[C@H]2Cl)N[C@@H]1P  -14 ± 1  52 ± 1
COC(O)OCl.[SiH3]C1NN1 >> COC(O)O[SiH2]C1NN1.Cl  -80 ± 1  50 ± 2
C=C1CCNCO1 >> C=NCCC(C)=O  -6 ± 1  41 ± 1
C=C1CCNCO1 >> O=C1CCNCC1  -20 ± 1  47 ± 1
C=C1CCNCO1 >> C#CCCNCO  25 ± 1  80 ± 1
C=C1CCNCO1 >> C=C=CCNCO  25 ± 1  86 ± 1
C=C1CCNCO1 >> C=NCOC(=C)C  12 ± 1  107 ± 1
C[C@@H](Cl)[C@@H](S)Br.SSCC1CO1 >> C[C@@H](Cl)[C@@H](S)Br.OCC1CS1=S  -1 ± 1  38 ± 1
C[C@@H](Cl)[C@@H](S)Br.SSCC1CO1 >> C[C@@H](Cl)[C@H](Br)SC[C@H](O)CSS  -35 ± 1  44 ± 1
C[C@@H](Cl)[C@@H](S)Br.SSCC1CO1 >> C[C@@H](Cl)[C@@](S)(Br)[C@@H](CO)CSS  -31 ± 1  75 ± 1
CC(=O)NN1C=NO1.N#CC(=S)CF >> CC(=O)N(SC(=C=N)CF)N1C=NO1  6 ± 1  47 ± 1
N/C(Cl)=C1/CC(=O)C1(N)O >> N.N/C(Cl)=C1/CC(=O)C1=O  3 ± 1  37 ± 1
N/C(Cl)=C1/CC(=O)C1(N)O >> Cl.N=C=C1CC(=O)C1(N)O  26 ± 1  43 ± 1
CNC(Cl)/C(Cl)=N\S >> CN/C=C(\Cl)N=S.Cl  17 ± 1  17 ± 1
CNC(Cl)/C(Cl)=N\S >> C/N=C\C(Cl)=N/S.Cl  18 ± 1  30 ± 1
CNC(Cl)/C(Cl)=N\S >> C=N.SN/C(Cl)=C/Cl  30 ± 1  70 ± 1